Lowest calculated barriers found (gas phase, electronic energies; products apart; closed-shell steps only; ±0.5 kcal/mol)

reactant: F[C@@]12CCC[C@@H]1N2
product: FC1=NCCCC1
barrier: 58 kcal/mol
reaction energy: -21 kcal/mol

reactant: F[C@@]12CCC[C@@H]1N2
product: N=C1CCCC1F
barrier: 62 kcal/mol
reaction energy: -14 kcal/mol

reactant: F[C@@]12CCC[C@@H]1N2
product: NC1(F)C=CCC1
barrier: 68 kcal/mol
reaction energy: -18 kcal/mol

reactant: F[C@@]12CCC[C@@H]1N2
product: C1CC2=NC2C1.F
barrier: 70 kcal/mol
reaction energy: 40 kcal/mol

reactant: F[C@@]12CCC[C@@H]1N2
product: FC1CCCC=N1
barrier: 73 kcal/mol
reaction energy: -15 kcal/mol

reactant: F[C@@]12CCC[C@@H]1N2
product: NC1CCC=C1F
barrier: 73 kcal/mol
reaction energy: -8 kcal/mol

reactant: F[C@@]12CCC[C@@H]1N2
product: C=CCCC(=N)F
barrier: 76 kcal/mol
reaction energy: -7 kcal/mol

reactant: F[C@@]12CCC[C@@H]1N2
product: C1=C2NC2CC1.F
barrier: 89 kcal/mol
reaction energy: 61 kcal/mol